Computed reactions, easiest found (gas phase, electronic energies; reactants and products apart; closed-shell steps only)

CC(C)=CNS.NP1CCNO1
  CC(C)(CNS)N1CCP(N)O1   barrier 49.0 ± 0.8 kcal/mol, reaction energy -21.3 ± 0.8 kcal/mol  (addition)

C=C(OC)C(O)OC
  C=C(C=O)OC.CO   barrier 47.2 ± 0.3 kcal/mol, reaction energy +12.9 ± 0.3 kcal/mol  (loss of methanol)
  C=O.CO/C(C)=C\O   barrier 53.1 ± 0.3 kcal/mol, reaction energy +15.8 ± 0.3 kcal/mol  (loss of formaldehyde)
  CO[C@H]1O[C@]1(C)OC   barrier 53.7 ± 0.3 kcal/mol, reaction energy +8.7 ± 0.3 kcal/mol
  C=O.CO/C(C)=C/O   barrier 57.2 ± 0.3 kcal/mol, reaction energy +18.5 ± 0.3 kcal/mol  (loss of formaldehyde)
  CO[C@]1(C)CO[C@H]1O   barrier 98.1 ± 2.0 kcal/mol, reaction energy +0.7 ± 0.3 kcal/mol

CC(=O)CC1=C(C)CCC1
  C[C@H]1CC2=CCC[C@]2(C)O1   barrier 73.9 ± 0.4 kcal/mol, reaction energy +8.7 ± 0.4 kcal/mol
  C[C@H]1C=C2CCC[C@@]2(C)O1   barrier 76.3 ± 0.4 kcal/mol, reaction energy +9.7 ± 0.4 kcal/mol
  C[C@H]1C=C2CCC[C@]2(C)O1   barrier 77.2 ± 0.4 kcal/mol, reaction energy +10.2 ± 0.4 kcal/mol

C=CCC(C)=S.S=C=C=CCCl
  C=CC[C@]1(C)SC#C[C@H](CCl)S1   barrier 12.8 ± 0.8 kcal/mol, reaction energy -7.8 ± 0.8 kcal/mol  ([4+2] cycloaddition)
  CC(=S)CC(C)C(=C=S)/C=C/Cl   barrier 30.9 ± 0.8 kcal/mol, reaction energy -38.2 ± 0.8 kcal/mol  (addition)
  CC(=S)C[C@H]1CSC#C[C@H]1CCl   barrier 31.5 ± 0.8 kcal/mol, reaction energy -8.6 ± 0.8 kcal/mol  ([4+2] cycloaddition)

BNC(=O)OC.C#CC(C)SC
  BN(/C=C/C(C)SC)C(=O)OC   barrier 76.0 ± 0.9 kcal/mol, reaction energy -28.6 ± 0.8 kcal/mol  (addition)

C1[C@H]2O[C@@H]12.C=C=NC(C)Br
  C[C@H](Br)/N=C1/C[C@H]2C[C@H]2O1   barrier 43.7 ± 2.2 kcal/mol, reaction energy -90.8 ± 0.7 kcal/mol

[BH3-][S+]=C=NCO
  BS/C=N/CO   barrier 11.6 ± 0.5 kcal/mol, reaction energy -24.7 ± 0.4 kcal/mol  ([1,3] hydrogen shift)
  C=O.[BH3-][SH+]C#N   barrier 27.9 ± 0.4 kcal/mol, reaction energy +26.0 ± 0.4 kcal/mol  (loss of formaldehyde)
  C=O.[BH3-][S+]=C=N   barrier 45.9 ± 0.4 kcal/mol, reaction energy +20.4 ± 0.4 kcal/mol  (loss of formaldehyde)

CCC(C)(OC)C(N)=O
  CCC(C)(OC)C(=N)O   barrier 49.3 ± 0.6 kcal/mol, reaction energy +16.0 ± 0.6 kcal/mol  ([1,3] hydrogen shift)
  C=C(CC)C(N)=O.CO   barrier 68.4 ± 0.6 kcal/mol, reaction energy +19.9 ± 0.6 kcal/mol  (loss of methanol)
  C/C=C(/C)C(N)=O.CO   barrier 68.5 ± 0.6 kcal/mol, reaction energy +19.8 ± 0.6 kcal/mol  (loss of methanol)
  C=O.CC/C(C)=C(/N)O   barrier 69.1 ± 0.7 kcal/mol, reaction energy +37.9 ± 0.6 kcal/mol  (loss of formaldehyde)
  CCC(C)OC.N=C=O   barrier 93.1 ± 0.6 kcal/mol, reaction energy +19.1 ± 0.6 kcal/mol  (loss of isocyanic acid)